Lowest calculated barriers found (gas phase, no zero-point energy; products apart; closed-shell steps only; from a machine-learned potential)

From COC(=O)/C(=C\C(=O)[O-])c1ccc(F)cc1
1. COC1C=C(F)C=C/C1=C1\C=C([O-])OC1=O; barrier 39 ± 1 kcal/mol; ΔE 18 ± 1 kcal/mol

---

From N#C[C@@]12CC[C@@H](CC1)C2
1. CCC1CC=C(C#N)C1; barrier 77 ± 2 kcal/mol; ΔE 11 ± 1 kcal/mol

---

From C/C=C(\C)C([SiH3])(CP)OC
1. C/C=C(\C)C(=[SiH2])CP.CO; barrier 65 ± 1 kcal/mol; ΔE 26 ± 1 kcal/mol  (loss of methanol)
2. C.C[C@H]1[SiH2][C@]1(C)C(=O)CP; barrier 79 ± 2 kcal/mol; ΔE -5 ± 1 kcal/mol  (loss of methane)

---

From CC(C)ON(C)[SiH3]
1. CN[SiH2]OC(C)C; barrier 44 ± 1 kcal/mol; ΔE -76 ± 1 kcal/mol
2. C=N[SiH3].CC(C)O; barrier 57 ± 1 kcal/mol; ΔE -17 ± 1 kcal/mol
3. C=CC.CN(O)[SiH3]; barrier 64 ± 1 kcal/mol; ΔE 21 ± 1 kcal/mol  (loss of propene)
4. CC(C)O[NH+](C)[SiH2-]; barrier 71 ± 1 kcal/mol; ΔE 33 ± 1 kcal/mol  ([1,2] hydrogen shift)
5. CC1C[SiH2]N(C)O1.[H][H]; barrier 74 ± 1 kcal/mol; ΔE 14 ± 1 kcal/mol  (loss of hydrogen)

---

From C=C1B(C)C(C)C=C1C
1. C=C/C(C)=C\C(C)=B\C; barrier 48 ± 1 kcal/mol; ΔE 41 ± 1 kcal/mol

---

From C=C=NC(C)CO
1. C=CCO.CC#N; barrier 41 ± 1 kcal/mol; ΔE -4 ± 1 kcal/mol
2. CC1=NC(C)CO1; barrier 46 ± 1 kcal/mol; ΔE -33 ± 1 kcal/mol
3. C=C/N=C/C.C=O; barrier 53 ± 1 kcal/mol; ΔE 13 ± 1 kcal/mol  (loss of formaldehyde)
4. C=C/N=C\C.C=O; barrier 53 ± 1 kcal/mol; ΔE 17 ± 1 kcal/mol  (loss of formaldehyde)
5. C=C1NC(C)CO1; barrier 61 ± 1 kcal/mol; ΔE -18 ± 1 kcal/mol
6. C=C=NCC.C=O; barrier 97 ± 1 kcal/mol; ΔE 23 ± 1 kcal/mol  (loss of formaldehyde)